Calculated reactions, lowest barriers found (gas phase, electronic energies; reactants and products apart; ±0.6 kcal/mol)

Reactant: CC(=O)O.OCCl
Product: CC(=O)OCCl.O
Barrier: 39.9 kcal/mol
Reaction energy: 0.2 kcal/mol

Reactant: C=C(C)CCl.CC(=O)O
Product: CC(=O)OC(C)(C)CCl
Barrier: 30.9 kcal/mol
Reaction energy: -16.0 kcal/mol

Reactant: C=C(C)CCl.CC(=O)O
Product: C=C(CCl)CC(C)(O)O
Barrier: 43.2 kcal/mol
Reaction energy: 0.8 kcal/mol

Reactant: C=C(C)CCl.CC(=O)O
Product: C/C(=C/Cl)CC(C)(O)O
Barrier: 44.0 kcal/mol
Reaction energy: -0.6 kcal/mol

Reactant: C=C(C)CCl.CC(=O)O
Product: C=C(O)OC(C)(C)CCl
Barrier: 44.8 kcal/mol
Reaction energy: 11.7 kcal/mol

Reactant: C=C(C)CCl.CC(=O)O
Product: C=C(O)OCC(C)CCl
Barrier: 52.4 kcal/mol
Reaction energy: 13.2 kcal/mol

Reactant: C=C(C)CCl.CC(=O)O
Product: C=C(CCl)COC(C)O
Barrier: 61.1 kcal/mol
Reaction energy: 15.1 kcal/mol